Calculated relative energies of isomers, kJ/mol (electronic energies, gas phase; best shapes found; ±3 kJ/mol)

ClCC1CC=NC1  0
C/C=N/C=C/CCl  62
C=C/N=C/CCCl  67
C=CN/C=C/CCl  77
C=CNC(Cl)C=C  88
ClC[C@@H]1C[C@@H]2N[C@H]12  153

COC1([SiH](C)C)OCCC1=N  0
CONC1=C([SiH](C)C)OCC1  151
C/C=C(/NOC)C(=O)[SiH](C)C  164
CONC1=C([SiH](C)C)[OH+]C[CH-]1  441

C=N/C(CO)=N\NC(C)(O)S  0
C/N=C(CO)\N=N\C(C)(O)S  14
C/N=C(/CO)NN1SC1(C)O  50
C/N=C(CO)\N=[NH+]\C(C)(O)[S-]  96

C=C(C(=O)F)C1(Cl)C=C1  0
C=C1C2=C[C@@H]2O[C@]1(F)Cl  134
FC1=C(CCl)C2=CC2O1  145
F[C@]1(Cl)O[C@@H]2C3=C1C[C@@H]32  277

C/C=C\C1=NCC1  0
C=C/C=C1/CCN1  11
C/C=C/C1=CCN1  30
C/C=C\[C@@]12C[C@@H]1N2  136

C[C@@H]1CC[C@@](C)(C(C)(C)Cl)N1  0
C/C=N\C(C)(CC)C(C)(C)Cl  84
C[C]NC(C)(CC)C(C)(C)Cl  202

C[C@@]1(/N=C/O)OC[C@H]1F  0
C=C(NCO)C(F)C=O  14
C/C(=N/CO)C(F)C=O  17
CC(=N/CO)/C(F)=C\O  46

C/C=N\CC1SCCOC1=O  0
C=CSCC(=O)OC(C)N=C  53
C=NC(C)OC1=CSCCO1  106

COC1=C(C#N)CCCN1  0
CC/C=C(/C#N)C(=N)OC  31
C=CC/C(C#N)=C(\N)OC  63
CO[C@@]12NC[C@@H]1C[C@@H]2C#N  136
CO/C1=N/C#CCCCN1  177
C[OH+]C1=NCCC[C-]1C#N  222

C=C1COC(Cl)=N1  0
O=C(Cl)N=C1CC1  75
C=C1CN1C(=O)Cl  92
O/C(Cl)=N\C1=CC1  180